[R]CC(=O)SC with ethanol: computed barriers against R (gas phase, electronic energies; reactants and products apart; lowest routes found; ±0.03 eV)

R = methoxy: CCO.COCC(=O)SC → CCOC(=O)COC.CS

| R | barrier (eV) | reaction energy (eV) |
|---|---|---|
| H | 1.54 | -0.25 |
| bromo | 1.57 | -0.23 |
| fluoromethyl | 1.59 | -0.25 |
| 4-chlorophenyl | 1.61 | -0.19 |
| dimethylphosphino | 1.64 | -0.19 |
| formyl | 1.66 | -0.22 |
| hydroxy | 1.71 | -0.26 |
| methoxy | 1.76 | -0.20 |
| chloromethyl | 1.77 | -0.25 |
| 4-fluorophenyl | 1.88 | -0.23 |